Easiest reactions found, calculated (gas phase, electronic energies; products apart; closed-shell steps only; machine-learned potential, ±0.6 kcal/mol)

# C=C(C#CO)C(C)=O
1. C=C(C=C=O)C(C)=O; barrier 29 kcal/mol, ΔE = -35 kcal/mol
2. CC1=C2CC2=C(O)O1; barrier 55 kcal/mol, ΔE = 29 kcal/mol
3. CC12CC1=C=C(O)O2; barrier 59 kcal/mol, ΔE = 54 kcal/mol
4. CC(=O)C(C)=C=C=O; barrier 61 kcal/mol, ΔE = -18 kcal/mol


# C=C(O)[C@H](C)[C@H](F)Cl
1. CC(=O)[C@H](C)[C@H](F)Cl; barrier 61 kcal/mol, ΔE = -11 kcal/mol
2. C=C=O.CCC(F)Cl; barrier 93 kcal/mol, ΔE = 16 kcal/mol


# C/C=C(\C)OC(N)O
1. CCC(C)=O.NC=O; barrier 25 kcal/mol, ΔE = -13 kcal/mol
2. C/C=C(\C)O.NC=O; barrier 32 kcal/mol, ΔE = -2 kcal/mol
3. CCC(C)=O.N=CO; barrier 37 kcal/mol, ΔE = -2 kcal/mol
4. C/C=C(\C)OC=O.N; barrier 40 kcal/mol, ΔE = 1 kcal/mol
5. C/C=C(\C)O.N=CO; barrier 51 kcal/mol, ΔE = 9 kcal/mol
6. C/C=C(\C)OC=N.O; barrier 52 kcal/mol, ΔE = 12 kcal/mol